Loss of acetylene, calculated (gas phase, electronic energies; products apart; closed-shell steps only; machine-learned potential)

barrier, reaction energy in kcal/mol
C#CC(O)(O)C#C → C#C.C#CC(=O)O: 65.0 ± 0.3, -4.4 ± 0.3
C=CC(CC)/C(Br)=C(/C)F → C#C.CC/C=C(/Br)C(C)F: 76.2 ± 0.7, 40.5 ± 0.7
C=COC(C)(F)CNC → C#C.CNCC(C)(O)F: 84.9 ± 0.6, 26.6 ± 0.7
C#C[C@@H]1CC[C@@H](Br)C1 → BrC1C=CCC1.C#C: 104.0 ± 0.6, 25.4 ± 0.6
C=C[C@@H]1CC[C@@H](B(O)O)C1 → C#C.OB(O)C1CCCC1: 118.2 ± 0.7, 39.8 ± 0.7